Calculated reactions, lowest barriers found (gas phase, electronic energies; products apart)

From FC(=C=S)C1=NC1
1. N#C/C(F)=C1\CS1; activation energy 113 ± 2 kJ/mol   reaction energy -159 ± 2 kJ/mol
2. FC(=C=S)C1=CN1; activation energy 261 ± 2 kJ/mol   reaction energy +138 ± 2 kJ/mol
3. F/C([C]S)=C1C=N/1; activation energy 263 ± 3 kJ/mol   reaction energy +160 ± 2 kJ/mol
4. [C-]#[N+]CC(F)=C=S; activation energy 276 ± 2 kJ/mol   reaction energy -58 ± 2 kJ/mol
5. F/C(C=S)=C1C=N/1; activation energy 283 ± 2 kJ/mol   reaction energy +4 ± 2 kJ/mol
6. FCN=C=C=C=S; activation energy 309 ± 2 kJ/mol   reaction energy -118 ± 2 kJ/mol


From NCCOP(=O)(O)O
1. OP1(O)(O)NCCO1; activation energy 130 ± 2 kJ/mol   reaction energy +30 ± 2 kJ/mol
2. NCC[OH+]P(=O)([O-])O; activation energy 182 ± 2 kJ/mol   reaction energy +123 ± 2 kJ/mol
3. NCCOP(=O)([O-])[OH2+]; activation energy 194 ± 2 kJ/mol   reaction energy +134 ± 2 kJ/mol
4. C=CN.O=P(O)(O)O; activation energy 195 ± 2 kJ/mol   reaction energy +41 ± 2 kJ/mol
5. C=N.COP(=O)(O)O; activation energy 464 ± 2 kJ/mol   reaction energy +101 ± 2 kJ/mol


From O=CCOP(=O)(O)O
1. O=P1(O)OCC(O)O1; activation energy 111 ± 2 kJ/mol   reaction energy +3 ± 2 kJ/mol
2. O=P(O)(O)O/C=C\O; activation energy 154 ± 2 kJ/mol   reaction energy +26 ± 2 kJ/mol
3. O=CC[OH+]P(=O)([O-])O; activation energy 192 ± 2 kJ/mol   reaction energy +127 ± 2 kJ/mol
4. OP1(O)(O)OC=CO1; activation energy 218 ± 3 kJ/mol   reaction energy +62 ± 2 kJ/mol
5. O=C1COP1(O)(O)O; activation energy 268 ± 3 kJ/mol   reaction energy +157 ± 2 kJ/mol
6. O=C1CO[PH](O)(O)O1; activation energy 286 ± 3 kJ/mol   reaction energy +81 ± 2 kJ/mol


From O=P(O)(O)OCC1CO1
1. O=P1(O)OCC(CO)O1; activation energy 219 ± 3 kJ/mol   reaction energy -64 ± 3 kJ/mol
2. O=P1(O)OCC(O)CO1; activation energy 226 ± 3 kJ/mol   reaction energy -72 ± 3 kJ/mol
3. CC(=O)COP(=O)(O)O; activation energy 255 ± 9 kJ/mol   reaction energy -119 ± 3 kJ/mol
4. O=CCCOP(=O)(O)O; activation energy 263 ± 9 kJ/mol   reaction energy -95 ± 3 kJ/mol
5. OP1(O)(O)OCC2OC21; activation energy 281 ± 3 kJ/mol   reaction energy +111 ± 3 kJ/mol
6. O=P(O)(O)O/C=C/CO; activation energy 285 ± 3 kJ/mol   reaction energy -31 ± 3 kJ/mol
7. O=P(O)(O)O/C=C\CO; activation energy 298 ± 3 kJ/mol   reaction energy -31 ± 3 kJ/mol
8. C=C1CO1.O=P(O)(O)O; activation energy 327 ± 3 kJ/mol   reaction energy +98 ± 3 kJ/mol